[1,5] hydrogen shift, calculated barrier and reaction energy (gas phase, no zero-point energy; closed-shell steps only; ±0.03 eV)

barrier, reaction energy in eV
C=C(C)C1=C(O)OCSC1 → CC(C)=C1CSCOC1=O: 0.83, -0.72
C=C=CC(N)=C=CN → C=C/C=C(/N)C#CN: 1.54, -0.58
OC1=CC=NC1 → OC1C=CN=C1: 1.54, 0.49
CC/C=C(C)\C=C\Cl → C/C=C/C(C)=C\CCl: 1.65, -0.06
C=C(N)/N=C(\C)CCC → C=C([NH3+])[N-]C(=C)CCC: 2.03, 1.89
CCOc1ccc[nH]1 → CCOC1C=CC=N1: 2.29, 0.75
CC(C#CN=O)C(C)(C)N → CC(=C=C=NO)C(C)(C)N: 2.44, -0.56
N=C1CC=CC(N)=N1 → N=c1cccc(N)[nH]1: 2.51, -0.23
CCN1CCC=C(Br)C1=O → C/C=[N+]1/CCCC(Br)=C1[O-]: 2.81, 1.48
CN(C)c1ccc(S)o1 → CN(C)C1C=CC(=S)O1: 3.08, -0.06
C=CN=C=CCC → C/C=N/C#CCC: 3.56, 0.21
N#Cc1ccc(CN)o1 → N#CC1C=C/C(=C/N)O1: 3.63, 0.57
CCc1ccc(S)o1 → C/C=C1/C=CC(S)O1: 3.68, 0.54
O=CC#CC1=NC(P)CN1 → O=CC=C=C1N=C(P)CN1: 3.70, -0.13
Nc1ccc(Br)o1 → N=C1C=CC(Br)O1: 3.94, -0.14